Computed reactions, easiest found (gas phase, no zero-point energy; products apart; machine-learned potential)

Reactant: C/C=C(O)/C(C)=C(\CN)CCl
Product: C=C(CN)C(=C)/C(O)=C/C.Cl
Reaction energy: +74 ± 3 kJ/mol
Barrier: 200 ± 3 kJ/mol

Reactant: C/C=C(O)/C(C)=C(\CN)CCl
Product: CC/C(O)=C(C)/C(=C/N)CCl
Reaction energy: -22 ± 3 kJ/mol
Barrier: 263 ± 3 kJ/mol

---

Reactant: C=CC(C)(N)C(N)=O
Product: C=CC(C)(N)C(=N)O
Reaction energy: +56 ± 2 kJ/mol
Barrier: 204 ± 2 kJ/mol

Reactant: C=CC(C)(N)C(N)=O
Product: C/C=C(/C)N.N=C=O
Reaction energy: +49 ± 2 kJ/mol
Barrier: 236 ± 2 kJ/mol

Reactant: C=CC(C)(N)C(N)=O
Product: C[C@@H]1N[C@]1(C)C(=N)O
Reaction energy: +72 ± 2 kJ/mol
Barrier: 299 ± 2 kJ/mol

Reactant: C=CC(C)(N)C(N)=O
Product: C#C.C/C(N)=C(\N)O
Reaction energy: +254 ± 2 kJ/mol
Barrier: 349 ± 2 kJ/mol

Reactant: C=CC(C)(N)C(N)=O
Product: CC1(N)CCNC1=O
Reaction energy: -56 ± 2 kJ/mol
Barrier: 351 ± 2 kJ/mol

Reactant: C=CC(C)(N)C(N)=O
Product: CC1(N)CCOC1=N
Reaction energy: +15 ± 2 kJ/mol
Barrier: 353 ± 9 kJ/mol

Reactant: C=CC(C)(N)C(N)=O
Product: C=CC(C)N.N=C=O
Reaction energy: +80 ± 2 kJ/mol
Barrier: 373 ± 2 kJ/mol

Reactant: C=CC(C)(N)C(N)=O
Product: C=CC(C)=N.NC=O
Reaction energy: +85 ± 2 kJ/mol
Barrier: 419 ± 2 kJ/mol

Reactant: C=CC(C)(N)C(N)=O
Product: C=C.CC(=N)C(N)=O
Reaction energy: +74 ± 2 kJ/mol
Barrier: 421 ± 2 kJ/mol